Easiest reactions found, calculated (gas phase, electronic energies; products apart; from a machine-learned potential, ±0.02 eV)

Start: CO/C(CC#N)=N\CC(C)(C)C

| product | barrier (eV) | reaction energy (eV) |
|---|---|---|
| CO/C(=C\C#N)NCC(C)(C)C | 2.17 | 0.02 |
| CO/C(=C/C#N)NCC(C)(C)C | 2.19 | -0.17 |
| C=C(C)C.C=NC(CC#N)OC | 2.79 | 1.34 |
| CC(C)(C)CN=C=CC#N.CO | 2.92 | 1.25 |


Start: C/N=C(/CO)OC

| product | barrier (eV) | reaction energy (eV) |
|---|---|---|
| CNC1(OC)CO1 | 1.67 | 0.81 |
| C=O.CO.[C-]#[N+]C | 2.50 | 1.92 |
| CN/C(=C/O)OC | 2.79 | 0.63 |
| C.C=NC(=O)CO | 3.01 | 0.06 |
| C/N=C(\O)COC | 3.28 | -0.10 |


Start: CC1C(=S)CN1C

| product | barrier (eV) | reaction energy (eV) |
|---|---|---|
| CN1C[C@@H]2S[C@@]21C | 1.98 | 0.02 |


Start: C=C=CN(N)NC

| product | barrier (eV) | reaction energy (eV) |
|---|---|---|
| C=C/C=N\N.C=N | 1.81 | -0.98 |
| C=C=CN=N.CN | 2.29 | -0.11 |
| C=C=C/N=N/C.N | 2.54 | -0.56 |